Lowest calculated barriers found (gas phase, electronic energies; reactants and products apart; closed-shell steps only; machine-learned potential)

CC#CC(C)=O.[O-]C=C=C=C=[SH+]
→ CC(=O)C1=C(C)C1(S)C#CC=O: barrier 4.1 ± 0.8 kcal/mol, reaction energy -48.2 ± 0.8 kcal/mol  ([2+1] cycloaddition)
C=C[C@@H]1OC[C@@H](C)S1
→ C/C=C\OCC(C)=S: barrier 69.4 ± 2.1 kcal/mol, reaction energy 13.4 ± 0.6 kcal/mol
CC1=CC[C@@H](Cl)C(C)(C)[C@@H]1S
→ CC1(C)[C@H](Cl)CC[C@@]2(C)S[C@@H]12: barrier 50.7 ± 0.8 kcal/mol, reaction energy -1.6 ± 0.8 kcal/mol
→ CC1=CC(C)(C)C(Cl)C=C1.S: barrier 56.0 ± 0.8 kcal/mol, reaction energy 19.7 ± 0.8 kcal/mol  (loss of hydrogen sulfide)
→ C/C=C/CC(Cl)C(C)(C)C=S: barrier 61.6 ± 2.2 kcal/mol, reaction energy 24.2 ± 0.8 kcal/mol
→ CC1=CC[C@H](C)[C@@](C)(Cl)[C@@H]1S: barrier 62.9 ± 0.8 kcal/mol, reaction energy 1.1 ± 0.8 kcal/mol
→ C/C(C=S)=C/CC(Cl)C(C)C: barrier 78.5 ± 0.8 kcal/mol, reaction energy 18.3 ± 0.8 kcal/mol
→ C[C@@H]1[C@@H]2C[C@@H](Cl)[C@@](C)(C2)[C@@H]1S: barrier 113.9 ± 0.8 kcal/mol, reaction energy -4.0 ± 0.8 kcal/mol
C[C@@H]1[C@@H](S)C1(O)O
→ CC([CH-][SH2+])C(=O)O: barrier 37.8 ± 0.5 kcal/mol, reaction energy 27.7 ± 0.5 kcal/mol
→ C/C=C/C(=O)O.S: barrier 40.1 ± 0.5 kcal/mol, reaction energy -19.4 ± 0.5 kcal/mol  (loss of hydrogen sulfide)
→ CC(CS)C(=O)O: barrier 46.3 ± 0.5 kcal/mol, reaction energy -38.0 ± 0.5 kcal/mol
→ C[C@H]1C(=O)[C@@H]1S.O: barrier 50.0 ± 0.5 kcal/mol, reaction energy 20.1 ± 0.5 kcal/mol  (loss of water)
→ CCC(O)(O)C=S: barrier 60.4 ± 0.5 kcal/mol, reaction energy -13.0 ± 0.5 kcal/mol
→ CC1C(O)=C1S.O: barrier 79.0 ± 0.5 kcal/mol, reaction energy 38.9 ± 0.5 kcal/mol  (loss of water)
C/C=C/OC[C@@H](F)[C@@H](C)N
→ C=C(F)C(C)N.CCC=O: barrier 51.0 ± 0.7 kcal/mol, reaction energy 4.2 ± 0.7 kcal/mol
→ C/C=C/O/C=C/C(C)N.F: barrier 61.6 ± 0.7 kcal/mol, reaction energy 11.9 ± 0.7 kcal/mol  (loss of hydrogen fluoride)
→ C/C=C/OC[C-](F)C(C)[NH3+]: barrier 70.4 ± 0.7 kcal/mol, reaction energy 67.3 ± 0.7 kcal/mol  ([1,3] hydrogen shift)
→ C/C=C/OCCF.CC=N: barrier 107.4 ± 0.7 kcal/mol, reaction energy 20.3 ± 0.7 kcal/mol
C=C(CC)C(N)=C=N
→ CC/C(C)=C(\N)C#N: barrier 34.0 ± 0.6 kcal/mol, reaction energy -30.8 ± 0.6 kcal/mol  ([1,5] hydrogen shift)
→ C=C(CC)C(=N)C=N: barrier 50.1 ± 0.6 kcal/mol, reaction energy -13.0 ± 0.6 kcal/mol  ([1,3] hydrogen shift)
→ CC/C(C)=C(/[NH-])C#[NH+]: barrier 58.4 ± 0.6 kcal/mol, reaction energy 38.1 ± 2.1 kcal/mol  ([1,4] hydrogen shift)
→ C=C(CC)C1(N)C=N1: barrier 59.9 ± 0.6 kcal/mol, reaction energy 12.2 ± 0.6 kcal/mol